Addition, calculated reaction energy (electronic energies, gas phase; relative to separate molecules; closed-shell steps only)

(reaction energy; kcal/mol)
NN.O=C1C=CC(=O)O1 | NNC1C=C(O)OC1=O | 3.9 ± 0.6
CC1C=CNO1.OC[SiH2]O | C[C@H]1ONC[C@H]1OC[SiH2]O | -18.1 ± 0.7
C#CC(C)C=C.N=C1OCNO1 | C=CC(C)/C=C/N1COC(=N)O1 | -32.8 ± 0.8
CS.CS(=O)(=O)C1=CC(=O)OC1=O | CSC1(S(C)(=O)=O)CC(=O)OC1=O | -27.9 ± 0.9
C#N.O=C1C=C(O)C(=O)O1 | C=NC1C(=O)OC(=O)C1=O | 8.3 ± 0.7
CC1=C(S)CO1.N=C/C=C(/S)Cl | C[C@]1([C@@](S)(Cl)CC=N)OCC1=S | -25.5 ± 0.8
C#N.CC(=O)C1=CC(=O)OC1=O | C=C(OC=N)C1=CC(=O)OC1=O | -0.4 ± 0.8
CNC.Nc1ccc(C2=CC(=O)OC2=O)cc1 | CN(C)C1C=C(N)C=C/C1=C1\CC(=O)OC1=O | 13.3 ± 1.2
C[C@H]1O[C@@H]1CO.N=C(Cl)OCBr | C[C@H]1O[C@@H]1CO[C@](N)(Cl)OCBr | -13.9 ± 0.8
CNC.O=C1C=C(Cl)C(=O)O1 | C[NH+](C)C1C(=O)OC([O-])=C1Cl | 8.1 ± 0.8
CCO.O=C1C=C(C(F)(F)F)C(=O)O1 | O=C1CC(CCO)(C(F)(F)F)C(=O)O1 | -29.1 ± 1.0
C=COC.O=C1C=C([SiH3])C(=O)O1 | CO[C@H](C)[C@H]1C(=O)OC(=O)C1=[SiH2] | -8.9 ± 0.8
O=C1C=CC(=O)O1.OO | O=C1CC(OO)C(=O)O1 | -16.0 ± 0.4
C#CCC1=CC(=O)OC1=O.CS | C=C(CC1=CC(=O)OC1=O)SC | -38.8 ± 0.8
CN.O=CC1=CC(=O)OC1=O | CNC1(O)C=C(C=O)C(=O)O1 | -9.7 ± 0.8
C=CC(=C)C.CS(=O)(=O)C1=CC(=O)OC1=O | C=C/C(C)=C/OS(C)(=O)=C1CC(=O)OC1=O | 10.1 ± 1.1
Br.C#CC1=CC(=O)OC1=O | C#CC1=CC(=O)OC1(O)Br | -0.7 ± 0.7
CC(=O)CC1=CC(=O)OC1=O.S | CC(=O)C[C@H]1C(=O)OC(=O)[C@@H]1S | -17.2 ± 0.8
C/C(P)=C\NN.C=C1SC1(C)F | C[C@@](P)(/C=N/N)C[C@@H]1S[C@]1(C)F | -42.5 ± 0.8
Br.O=C1C=C(c2ccc(Cl)cc2)C(=O)O1 | O=C1C=C(c2ccc(Cl)cc2)C(O)(Br)O1 | -0.2 ± 1.1
CNC.CSC1=CC(=O)OC1=O | CNC[C@H]1C(=O)OC(=O)[C@@H]1SC | -21.9 ± 0.8
CC(=O)O.O=C1C=C(C(=O)O)C(=O)O1 | CC(=O)OC1(O)C=C(C(=O)O)C(=O)O1 | -0.6 ± 0.6
C#CC1=CC(=O)OC1=O.C=CC(=C)OC | C#CC1(CC(=C=C)OC)CC(=O)OC1=O | -2.1 ± 0.6
NN.O=C1C=C(B(O)O)C(=O)O1 | NNC1(O)OC(=O)C=C1B(O)O | -9.2 ± 0.8
CC(C)C1=CC(=O)OC1=O.NO | CC(C)C1=CC(O)(NO)OC1=O | -6.4 ± 0.8